Isomers, calculated energies in kcal/mol (gas phase, no zero-point energy; best shapes found; ±0.6 kcal/mol)

isomer,energy
C/C=C\NC(C)C,0
C/C=C\NCCC,2
CC/C=[NH+]\[CH-]CC,32

isomer,energy
C=C1CCC1(Cl)CO,0
C[C@]12CC[C@@]1(Cl)CO2,6
Cl[C@]12CC[C@@H]1COC2,17

isomer,energy
CC1CN=C(Br)C(=O)C1,0
CC1C=NC(Br)=C(O)C1,6
CC1C=C(O)C(Br)=NC1,7
CC(C=C=O)C/N=C\Br,22
CC(C=C=O)C/N=C/Br,25
C=C(C)C/N=C(/Br)C=O,28
CC(C)/C=N\C(Br)=C=O,32
C=CC/N=C(/Br)C(=C)O,33

isomer,energy
C[C@]1(Cl)[C@@H](S)CCN1C=N,0
CCN(C=N)C(C)(Cl)C=S,24
CC/N=C/NS/C=C(\C)Cl,29
C=C(C([S-])Cl)N(C=[NH2+])CC,34
CC/N=C\NS/C=C(/C)Cl,34